Calculated barriers (gas phase, no zero-point energy; machine-learned potential, ±2 kJ/mol)

reaction, barrier (kJ/mol)
[O-]C[C@H](Cl)[C@@H]1CO1>>[O-][C@H]1COC[C@@H]1Cl,70
[O-]C[C@H](Cl)[C@@H]1CO1>>[O-]C[C@H]1OC[C@@H]1Cl,85
[O-]C[C@H](Cl)[C@@H]1CO1>>OCC(Cl)[C-]1CO1,110
[O-]C[C@H](Cl)[C@@H]1CO1>>C=O.[O-]C/C=C/Cl,115
[O-]C[C@H](Cl)[C@@H]1CO1>>[O-]C/C=C(\Cl)CO,142
[O-]C[C@H](Cl)[C@@H]1CO1>>OC[C-](Cl)C1CO1,156
N#CCC(Cl)C[O-]>>N#C/C=C/CO.[Cl-],29
N#CCC(Cl)C[O-]>>N#CCCC=O.[Cl-],90
N#CCC(Cl)C[O-]>>C=CCOC#N.[Cl-],122
N#CCC(Cl)C[O-]>>N#CC[C-](Cl)CO,152
N#CCC(Cl)C[O-]>>ClC1CO1.[CH2-]C#N,255